Easiest reactions found, calculated (gas phase, electronic energies; products apart; closed-shell steps only; from a machine-learned potential)

From CCCC1SCCS1

| product | barrier (kcal/mol) | reaction energy (kcal/mol) |
|---|---|---|
| CCC/C=[S+]/CC[S-] | 69.8 ± 2.1 | 63.6 ± 2.1 |
| CC/C=C/SCCS | 71.3 ± 0.6 | 18.4 ± 0.6 |
| C1CS1.CCCC=S | 73.8 ± 2.1 | 39.5 ± 0.6 |
| CCCC([S-])[S+]1CC1 | 74.3 ± 2.1 | 54.6 ± 0.6 |
| C=CSC(S)CCC | 76.1 ± 0.6 | 20.3 ± 0.6 |
| CCC1CSCCS1 | 94.7 ± 0.6 | -1.4 ± 0.6 |

From C=C1CO[C@]1(F)[C@H](C)OCBr

| product | barrier (kcal/mol) | reaction energy (kcal/mol) |
|---|---|---|
| C=C1CO/C1=C(\C)OCBr.F | 58.9 ± 0.8 | 22.0 ± 0.8 |
| C=CC1(F)OCC1=C.OCBr | 68.2 ± 0.8 | 20.9 ± 0.8 |
| C=C=C.CC(OCBr)C(=O)F | 71.6 ± 0.8 | 7.3 ± 0.8 |
| C=C=C(F)C(C)OCBr.C=O | 76.4 ± 2.2 | 35.8 ± 0.8 |
| F[C@]12OC[C@@H]1CC[C@@H]2OCBr | 115.7 ± 0.8 | 10.2 ± 0.8 |

From CO[C@](C)(CO)[C@H](O)F

| product | barrier (kcal/mol) | reaction energy (kcal/mol) |
|---|---|---|
| COC(C)(C=O)CO.F | 44.6 ± 0.6 | 13.1 ± 0.6 |
| C=O.CO[C@@H](C)[C@H](O)F | 102.5 ± 0.7 | 23.1 ± 0.6 |